Calculated reactions, lowest barriers found (gas phase, electronic energies; relative to separate molecules; products apart, ions in contact; closed-shell steps only; machine-learned potential)

product, barrier, reaction energy (kJ/mol)

Reactions of COCOCCN.O=[O+][O-]
COCOCC(N)OOO	66 ± 9	-206 ± 3
COCOC(CN)OOO	102 ± 9	-222 ± 3
COC(OCCN)OOO	110 ± 9	-216 ± 3

Reactions of COCOCCCO.O=[O+][O-]
COC(OCCCO)OOO	85 ± 9	-224 ± 2
COCOCCC(O)OOO	119 ± 9	-212 ± 2

Reactions of COCOCc1ccncc1.O=[O+][O-]
COC(OCc1ccncc1)OOO	74 ± 9	-221 ± 4
COCOC[C@]12C=CN=C[C@H]1OOO2	77 ± 4	-98 ± 4
COCOCc1cc#[n+]cc1.[O-]OO	133 ± 9	109 ± 9

Reactions of COCOCCO.O=[O+][O-]
COCOCC(O)OOO	101 ± 9	-201 ± 2
OCCOCOCOOO	107 ± 9	-200 ± 2

Reactions of COCOC.O=COO
COCOC.OO.[C-]#[O+]	242 ± 2	51 ± 2
COCO.COOC=O	301 ± 2	-1 ± 2
COC(C=O)OC.OO	346 ± 2	62 ± 2

Reactions of C=P.COCOCC(C)(C)C
COCCPOCC(C)(C)C	214 ± 3	-168 ± 3
COCOPCCC(C)(C)C	233 ± 9	-182 ± 3
COCOCC(C)(C)CCP	279 ± 3	-109 ± 3

Reactions of C=P.COCOCC(F)(F)F
COCCPOCC(F)(F)F	221 ± 3	-152 ± 3
CCPOCOCC(F)(F)F	254 ± 3	-185 ± 3
CPCOCOCC(F)(F)F	287 ± 3	-108 ± 3

Reactions of C=P.COCOC[Si](C)(C)C
COPCCOC[Si](C)(C)C	234 ± 3	-146 ± 3
COCOPCC[Si](C)(C)C	239 ± 9	-191 ± 3
CCPOCOC[Si](C)(C)C	248 ± 3	-187 ± 3

Reactions of C=P.COCOCc1ccc(OC)cc1
COCOCC1=C[C@H]2PC[C@@H]1C=C2OC	92 ± 5	-30 ± 4

Reactions of C=P.COCOCOC
COCCPOCOC	236 ± 3	-150 ± 3
COCOCCPOC	239 ± 3	-143 ± 3
COCOCPCOC	246 ± 3	-72 ± 3
CCPOCOCOC	259 ± 3	-177 ± 3
COCOCOCPC	269 ± 3	-114 ± 3
COCOC(CP)OC	271 ± 3	-103 ± 3

Reactions of C=P.COCOCF
COPCCOCF	246 ± 2	-152 ± 2
CCPOCOCF	268 ± 2	-184 ± 2
COCOPCCF	268 ± 2	-154 ± 2

Reactions of C=P.COCOCOC(C)=O
C=C(OCOCOC)OPC	150 ± 3	-12 ± 3
COCOCOPCC(C)=O	194 ± 3	-97 ± 3
C=POC(C)OCOCOC	219 ± 3	-38 ± 3
COCOPCCOC(C)=O	264 ± 9	-169 ± 3